Computed reactant, transition state and product (gas phase, electronic energies; machine-learned potential, ±3 kJ/mol)

N=C1OCC=C(N)O1 → C=CC(N)=O.N=C=O (retro-[4+2] cycloaddition)

Start (Å)
N 0.62 2.45 1.23
C 0.52 1.32 0.69
O 1.56 0.48 0.63
C 1.56 -0.46 -0.46
C 0.25 -1.18 -0.52
C -0.81 -0.45 -0.19
N -2.13 -0.83 -0.08
O -0.67 0.87 0.16
H -0.29 2.89 1.26
H 1.78 0.09 -1.37
H 2.38 -1.13 -0.25
H 0.18 -2.22 -0.76
H -2.77 -0.06 -0.16
H -2.39 -1.60 -0.67

Saddle point (Å), 91 kJ/mol above the start
N 1.45 2.43 0.47
C 1.23 1.20 0.34
O 1.87 0.15 0.52
C 1.16 -1.17 -0.64
C -0.13 -1.37 -0.17
C -0.87 -0.20 -0.04
N -2.14 -0.16 0.39
O -0.30 0.96 -0.24
H 0.62 2.98 0.27
H 1.32 -0.50 -1.47
H 1.91 -1.94 -0.52
H -0.41 -2.26 0.37
H -2.59 0.74 0.47
H -2.71 -0.99 0.36

Product (Å), -109 kJ/mol from the start
N 1.92 1.95 0.40
C 2.70 1.21 0.94
O 3.55 0.59 1.45
C 0.74 -1.18 -0.82
C -0.47 -1.16 -0.27
C -1.23 0.11 -0.14
N -2.52 -0.02 0.21
O -0.73 1.21 -0.32
H 0.96 1.73 0.13
H 1.19 -0.27 -1.18
H 1.29 -2.10 -0.92
H -0.94 -2.07 0.08
H -3.09 0.80 0.28
H -2.95 -0.92 0.30

Changing bonds at start, saddle and product (Å; atoms numbered as listed): C2-O8 1.38, 1.66, 3.65; O3-C4 1.44, 1.89, 4.02


CCC(C)(/N=C/Cl)NC → C=N.CC/C(C)=N/CCl

Start (Å)
C -1.68 0.27 1.90
C -0.82 1.10 0.95
C -0.00 0.28 -0.06
C 0.69 1.23 -1.02
N 0.91 -0.58 0.74
C 2.14 -0.51 0.58
Cl 3.21 -1.54 1.49
N -0.90 -0.58 -0.80
C -0.27 -1.42 -1.81
H -2.15 0.92 2.64
H -2.48 -0.24 1.37
H -1.08 -0.47 2.43
H -0.11 1.70 1.53
H -1.44 1.78 0.38
H 1.29 1.96 -0.47
H -0.07 1.77 -1.58
H 1.34 0.72 -1.72
H 2.70 0.14 -0.08
H -1.37 -1.18 -0.13
H -0.01 -0.83 -2.68
H -0.99 -2.18 -2.13
H 0.63 -1.94 -1.46

Saddle point (Å), 175 kJ/mol above the start
C -1.69 0.33 1.94
C -0.96 1.20 0.92
C 0.02 0.45 0.02
C 0.61 1.39 -1.01
N 0.88 -0.37 0.78
C 1.84 -0.98 0.04
Cl 2.66 -2.31 0.92
N -0.77 -0.66 -0.71
C -0.19 -1.33 -1.70
H -2.27 0.96 2.61
H -2.39 -0.35 1.46
H -0.98 -0.25 2.52
H -0.37 1.95 1.44
H -1.68 1.72 0.28
H 1.16 2.17 -0.48
H -0.17 1.86 -1.60
H 1.31 0.90 -1.68
H 2.63 -0.38 -0.42
H -1.20 -1.25 -0.01
H 0.21 -0.78 -2.54
H -0.43 -2.38 -1.83
H 1.31 -1.50 -0.89

Product (Å), 57 kJ/mol from the start
C -1.44 0.67 2.24
C -0.88 1.51 1.11
C 0.29 0.91 0.39
C 0.83 1.69 -0.77
N 0.73 -0.23 0.77
C 1.81 -0.80 0.03
Cl 1.90 -2.56 0.35
N -1.06 -1.35 -1.55
C -0.80 -2.38 -2.25
H -2.28 1.18 2.71
H -1.78 -0.29 1.87
H -0.68 0.48 3.00
H -0.56 2.50 1.48
H -1.65 1.72 0.36
H 1.92 1.78 -0.73
H 0.40 2.69 -0.80
H 0.57 1.19 -1.71
H 2.77 -0.39 0.34
H -0.87 -1.54 -0.56
H -0.95 -2.32 -3.33
H -0.43 -3.32 -1.84
H 1.70 -0.71 -1.05

Changing bonds at start, saddle and product (Å; atoms numbered as listed): C3-N8 1.45, 1.54, 3.26; C9-H22 1.10, 1.71, 3.24; C6-H22 2.91, 1.19, 1.09